Calculated reactions (electronic energies, gas phase; relative to separate molecules; closed-shell steps only; from a machine-learned potential)

reactant: C=C(F)CN
product: C=C1CN1.F
barrier: 71.5 ± 0.3 kcal/mol

reactant: C=C(F)CN
product: N[C@H]1C[C@H]1F
barrier: 71.9 ± 0.3 kcal/mol

reactant: C=C(F)CN
product: C#CCN.F
barrier: 73.3 ± 0.3 kcal/mol

reactant: C=C(F)CN
product: C/C(F)=C/N
barrier: 75.0 ± 0.4 kcal/mol

reactant: C=C(F)CN
product: C=C=CN.F
barrier: 78.1 ± 0.4 kcal/mol

reactant: C=C(F)CN
product: CC1(F)CN1
barrier: 81.8 ± 2.0 kcal/mol

reactant: C/C=C\C(=O)C(O)C[SiH3]
product: CC/C=C1\O[SiH2]CC1O
barrier: 47.4 ± 0.6 kcal/mol

reactant: CC(=C=O)[C@](C)(N)[C@@](C)(N)O
product: CC(=O)C(C)(N)C(C)=C=O.N
barrier: 39.2 ± 0.8 kcal/mol

reactant: CC(=C=O)[C@](C)(N)[C@@](C)(N)O
product: CC(=N)C(C)(N)C(C)=C=O.O
barrier: 60.1 ± 0.8 kcal/mol

reactant: C#C/C=C/NC.C/C=C(/N)F
product: CN[C@H]1C=C=C[C@H](C)[C@]1(N)F
barrier: 35.7 ± 0.8 kcal/mol

reactant: CN=C=C(C)OC#CC(C)N
product: C=C=C=NC.CC(N)C=C=O
barrier: 38.5 ± 0.8 kcal/mol

reactant: CN=C=C(C)OC#CC(C)N
product: C=C1OC(=C/C(C)N)/C1=N\C
barrier: 50.8 ± 0.8 kcal/mol

reactant: C=CC(C)C=C.N#COC(=S)Cl
product: C=C/C(C)=C/CC(S)(Cl)OC#N
barrier: 22.7 ± 0.8 kcal/mol

reactant: C=CC(C)C=C.N#COC(=S)Cl
product: C=C/C(C)=C/CC(=N)OC(=S)Cl
barrier: 30.0 ± 0.8 kcal/mol

reactant: C=CC(C)C=C.N#COC(=S)Cl
product: C=C[C@H](C)[C@@H](CN=C=O)C(=S)Cl
barrier: 38.5 ± 0.8 kcal/mol

reactant: C=CC(C)C=C.N#COC(=S)Cl
product: C=C[C@H](C)[C@H]1CN=C1OC(=S)Cl
barrier: 44.0 ± 0.8 kcal/mol

reactant: C=CC(C)C=C.N#COC(=S)Cl
product: C=CC(C=C)CC(S)(Cl)OC#N
barrier: 68.6 ± 0.9 kcal/mol

reactant: C=CC(C)C=C.N#COC(=S)Cl
product: C=CC1CCN=C(OC(=S)Cl)C1
barrier: 90.6 ± 0.8 kcal/mol